Calculated reactions, lowest barriers found (gas phase, electronic energies; reactants and products apart; ±0.5 kcal/mol)

Start: COC(=O)/C=C/Oc1ccccc1.O=CO
→ COC(O)(/C=C/Oc1ccccc1)OC=O: Ea = 14.2 kcal/mol; ΔE = 8.4 kcal/mol  (addition)
→ COC1=C[C@@H](Oc2ccccc2)O[C@H](O)O1: Ea = 35.2 kcal/mol; ΔE = 14.3 kcal/mol  ([4+2] cycloaddition)
Start: CC(=S)C(C)=C=O
→ CC1=C(C)C(=O)S1: Ea = 4.7 kcal/mol; ΔE = -3.3 kcal/mol  (ring closure (ring of 4))
→ C/C(C=O)=C1/CS1: Ea = 45.7 kcal/mol; ΔE = 11.7 kcal/mol
→ CC(=O)C(C)=C=S: Ea = 56.0 kcal/mol; ΔE = 1.2 kcal/mol  ([1,3] shift of a group)
→ CC1=C(C=O)CS1: Ea = 65.9 kcal/mol; ΔE = 6.0 kcal/mol
→ CC1=C(S)CC1=O: Ea = 69.4 kcal/mol; ΔE = 5.2 kcal/mol
Start: CCOC#CC1(O)CCO1
→ C=C.O=C=CC1(O)CCO1: Ea = 34.2 kcal/mol; ΔE = -13.9 kcal/mol  (loss of ethylene)
→ CCOC#CC(=O)CCO: Ea = 37.3 kcal/mol; ΔE = -19.5 kcal/mol
→ C=C(O)C#COCC.C=O: Ea = 49.4 kcal/mol; ΔE = 13.3 kcal/mol  (retro-[2+2] cycloaddition)
→ CCOC=C=C(O)CC=O: Ea = 52.4 kcal/mol; ΔE = -24.3 kcal/mol
→ C=C.CCOC#CC(=O)O: Ea = 55.0 kcal/mol; ΔE = -9.1 kcal/mol  (retro-[2+2] cycloaddition)
→ C#COCC.O=C1CCO1: Ea = 62.3 kcal/mol; ΔE = -2.4 kcal/mol
Start: COC(=O)/C=C/CCO.CS
→ COC(=O)CC(CCO)SC: Ea = 46.7 kcal/mol; ΔE = -22.3 kcal/mol  (addition)
→ CO/C(O)=C/C(CS)CCO: Ea = 59.5 kcal/mol; ΔE = 5.0 kcal/mol  (addition)